Isomers, calculated energies in kcal/mol (electronic energies, gas phase; best shapes found; machine-learned potential, ±0.6 kcal/mol)

CC1=CBSSC1(N)F  0.0
CC12C[B-]1(F)SSC2=[NH2+]  2.5
C=C1CBSSC1(N)F  5.6
C[C@@]12CB1SS[C@]2(N)F  32.7
CC1(C(=[NH2+])F)CB1S[S-]  34.1

CC1=C2C(=O)NNC2C1  0.0
CC(=C=C=O)/C=C/NN  12.3
CC1=CC(NN)C1=C=O  17.0
CC1=CC2NNC(O)=C12  25.5
CC1=CC=C1C(=O)NN  26.7